Loss of propene, calculated barrier (gas phase, no zero-point energy; closed-shell steps only; machine-learned potential)

(barrier; eV)
- C/C=C(\C)OC(C)C[SiH2]Cl → C/C=C(\C)O[SiH2]Cl.C=CC: 1.52 ± 0.03
- CC(C)O/C=N/CCN → C=CC.NCCNC=O: 2.14 ± 0.03
- C=C=NCCCC → C=CC.C=CN=C: 2.39 ± 0.02
- C=C(N)C(N)CCC → C/C(N)=C/N.C=CC: 2.62 ± 0.02
- C=CCC(C)C=C → C=C=CC.C=CC: 3.03 ± 0.01
- C=C(C)C(O)(O)CC → C=CC.CCC(=O)O: 3.38 ± 0.02